[R]CC=C: computed barriers for 9 substituents R (gas phase, no zero-point energy; closed-shell steps only; lowest routes found)

R = methoxymethyl: C=CCCOC → COCC1CC1

R,barrier / eV,reaction energy / eV
trimethylsilyl,2.87 ± 0.09,0.27 ± 0.02
4-chlorophenyl,2.93 ± 0.03,0.21 ± 0.03
4-pyridyl,2.94 ± 0.03,0.19 ± 0.03
4-methoxyphenyl,2.96 ± 0.02,0.22 ± 0.02
dimethylphosphino,3.00 ± 0.09,0.23 ± 0.02
methylthio,3.15 ± 0.09,0.27 ± 0.02
fluoromethyl,3.21 ± 0.02,0.23 ± 0.02
methoxymethyl,3.22 ± 0.09,0.25 ± 0.01
ethyl,3.32 ± 0.09,0.24 ± 0.01